Calculated start, saddle point and product (gas phase, electronic energies; ±0.6 kcal/mol)

C=C=C1[C@@H](F)O[C@@H]1S → C=C=C(C=S)C(O)F

Start (Å)
C 0.8 0.1 2.4
C 0.4 0.2 1.2
C 0.1 0.2 -0.1
C -0.7 1.2 -0.9
F -0.1 2.3 -1.3
O -0.7 0.3 -2.0
C 0.2 -0.6 -1.3
S -0.3 -2.3 -1.2
H 1.7 0.6 2.8
H 0.1 -0.3 3.2
H -1.7 1.5 -0.7
H 1.2 -0.6 -1.8
H -1.4 -2.1 -0.5

Saddle point (Å), 40.9 kcal/mol above the start
C 1.2 0.5 2.3
C 0.6 0.3 1.2
C 0.1 0.1 0.0
C -1.0 0.8 -0.7
F -0.7 2.1 -1.0
O -0.8 -0.0 -1.9
C 0.2 -0.9 -1.1
S -0.7 -2.4 -1.0
H 2.1 1.1 2.4
H 0.8 -0.0 3.2
H -2.0 0.8 -0.4
H 1.2 -0.9 -1.6
H -1.4 -1.0 -1.8

Product (Å), -11.8 kcal/mol from the start
C 1.1 0.4 2.2
C 0.5 0.1 1.1
C -0.1 -0.3 -0.1
C -0.9 0.7 -0.8
F -0.9 1.9 -0.2
O -0.5 0.8 -2.1
C 0.1 -1.6 -0.6
S 1.0 -2.8 -0.1
H 2.1 0.9 2.2
H 0.7 0.3 3.1
H -2.0 0.4 -0.8
H -0.5 -1.8 -1.5
H -1.1 1.3 -2.6

Changing bonds at start, saddle and product (Å; atoms numbered as listed): O6–C7 1.46, 1.60, 2.88; S8–H13 1.34, 1.75, 5.27; O6–H13 2.92, 1.17, 0.96


C=C1CNC(=C=C=N)C1 → C=C1CN=C(C=C=N)C1 ([1,3] hydrogen shift)

Start (Å)
C -1.0 1.9 -1.9
C -0.3 1.1 -1.1
C 1.0 0.4 -1.5
N 1.0 -0.7 -0.6
C 0.2 -0.6 0.5
C 0.1 -1.3 1.6
C -0.1 -2.0 2.6
N -0.3 -2.6 3.7
C -0.7 0.7 0.2
H -0.6 2.2 -2.9
H -1.9 2.4 -1.6
H 1.0 0.1 -2.5
H 1.9 1.1 -1.3
H 1.8 -1.3 -0.5
H 0.3 -3.4 3.9
H -1.8 0.4 0.3
H -0.5 1.4 1.0

Saddle point (Å), 43.2 kcal/mol above the start
C -1.0 2.0 -1.8
C -0.3 1.1 -1.1
C 1.0 0.4 -1.6
N 1.2 -0.5 -0.5
C 0.4 -0.5 0.4
C 0.8 -1.5 1.4
C 0.2 -1.9 2.5
N -0.1 -2.2 3.6
C -0.7 0.5 0.2
H -0.6 2.4 -2.7
H -1.9 2.4 -1.4
H 0.8 -0.1 -2.6
H 1.8 1.1 -1.7
H 1.8 -1.5 0.2
H -0.8 -3.0 3.7
H -1.7 -0.0 0.2
H -0.8 1.2 1.0

Product (Å), -16.2 kcal/mol from the start
C -1.1 2.0 -1.6
C -0.3 1.0 -1.1
C 1.0 0.5 -1.7
N 1.5 -0.6 -0.8
C 0.7 -0.6 0.2
C 0.9 -1.5 1.3
C 0.1 -1.6 2.3
N -0.6 -1.6 3.3
C -0.5 0.3 0.2
H -0.8 2.4 -2.6
H -2.0 2.3 -1.1
H 0.8 -0.0 -2.7
H 1.7 1.2 -1.9
H 1.8 -2.2 1.3
H -1.4 -2.3 3.3
H -1.4 -0.3 0.2
H -0.5 1.0 1.0

Bond lengths, start to saddle to product (Å; atoms in order): N4–H14 1.00, 1.29, 2.65; C6–H14 2.66, 1.54, 1.08